Easiest computed reactions found for C/C=C/C(N)=O, by partner (gas phase, no zero-point energy; relative to separate molecules; ±0.6 kcal/mol)

dimethylamine: CC(/C=C(/N)O)N(C)C, barrier 11.8 kcal/mol, ΔE -1.6 kcal/mol
phosphaethene: C=CC(PC)C(N)=O, barrier 16.3 kcal/mol, ΔE -25.9 kcal/mol
ethanol: CCOC(C)/C=C(/N)O, barrier 24.6 kcal/mol, ΔE +4.5 kcal/mol
hydrogen cyanide: CC1C=C(N)OC=N1, barrier 33.0 kcal/mol, ΔE -0.8 kcal/mol
1,3-butadiene: C=C[C@@H](C)[C@H](C=C)C(N)=O, barrier 35.8 kcal/mol, ΔE -17.7 kcal/mol